Calculated reaction energies (gas phase, no zero-point energy; reactants and products apart; closed-shell steps only; machine-learned potential, ±0.6 kcal/mol)

reaction, reaction energy (kcal/mol)
FC(F)(F)C1CO1.O=CO >> O[C@H]1OC[C@@H](C(F)(F)F)O1  -23.6
FC(F)(F)C1CO1.O=CO >> O=COC(CO)C(F)(F)F  -26.0
FC(F)(F)C1CO1.O=CO >> CC(OC(=O)O)C(F)(F)F  -48.0
FC(F)(F)C1CO1.O=CO >> OC(O)C1(C(F)(F)F)CO1  -2.2
C=C1C(C)=NCNN1C >> C/N=C(C)/C(C)=N\C=N  -10.2
C=C1C(C)=NCNN1C >> C=C1[C-](C)N=CN[NH+]1C  +51.1
C=C1C(C)=NCNN1C >> CC1=C(C)N(C)NC=N1  +3.3
C=C1C(C)=NCNN1C >> C=NC(=C)/C(C)=N\CN  +0.1
C=C1C(C)=NCNN1C >> CC1=NCN2N(C)C12C  +6.3
CC/C(COC)=C(/O)C(C)P >> C=C(CC)C(=O)C(C)P.CO  +8.1
CC/C(COC)=C(/O)C(C)P >> C.CC/C(C=O)=C(/O)C(C)P  -10.0
CC1(C)N=C1N.OCC(S)CO >> CC(C)N=C=N.OCC(S)CO  -18.3
CC1(C)N=C1N.OCC(S)CO >> CC(C)(N[C]N)OCC(S)CO  -10.7
COC[C@H]1C[C@H]1Cl >> C=CC(Cl)COC  -7.7
COC[C@H]1C[C@H]1Cl >> CO/C=C/CCCl  -12.5
COC[C@H]1C[C@H]1Cl >> CO/C=C/C(C)Cl  -14.8
COC[C@H]1C[C@H]1Cl >> C=C(CCl)COC  -8.8
COC[C@H]1C[C@H]1Cl >> C=C(Cl)CCOC  -9.7
COC[C@H]1C[C@H]1Cl >> C=CCC(Cl)OC  -13.3
COC[C@H]1C[C@H]1Cl >> C=C1CC1Cl.CO  +27.2
COC[C@H]1C[C@H]1Cl >> COCC1C=C1.Cl  +42.7
C=CC=C.FC(F)(F)OC1CO1 >> C/C=C\C[C@H]1O[C@H]1OC(F)(F)F  -25.3
C=CC=C.FC(F)(F)OC1CO1 >> C/C=C\CC1(OC(F)(F)F)CO1  -25.2